Computed activation energies (gas phase, no zero-point energy; relative to separate molecules)

Reactions of C=COC.O=C(Cl)Cc1ccco1
→ CO[C@H]1C[C@@]2(CC(=O)Cl)C=C[C@@H]1O2: Ea = 1.28 ± 0.04 eV
→ CO[C@H](C)[C@@H]1C=CO/C1=C/C(=O)Cl: Ea = 1.35 ± 0.04 eV
→ COCCO/C(Cl)=C/c1ccco1: Ea = 2.11 ± 0.04 eV
→ COCCC1C=CO/C1=C\C(=O)Cl: Ea = 2.11 ± 0.04 eV
→ C=COC[C@H]1C=C[C@H](CC(=O)Cl)O1: Ea = 3.01 ± 0.04 eV
→ C[C@H]1C=CO[C@]1(CC=O)CC(=O)Cl: Ea = 3.48 ± 0.10 eV

Reactions of C=COC.O=C(Cl)CF
→ COC(C)O/C(Cl)=C\F: Ea = 1.53 ± 0.03 eV
→ COC(C)O/C(Cl)=C/F: Ea = 1.54 ± 0.03 eV
→ COCCO/C(Cl)=C\F: Ea = 2.23 ± 0.03 eV
→ COC(Cl)CCF.[C-]#[O+]: Ea = 2.67 ± 0.03 eV